Easiest reactions found, calculated (electronic energies, gas phase; products apart)

C#C[C@@H](F)[C@@H](C)NC
* C/C=N/C.C=C=CF, barrier 50.0 ± 0.6 kcal/mol, reaction energy +19.9 ± 0.6 kcal/mol
* C=C=CF.C=CNC, barrier 60.6 ± 0.6 kcal/mol, reaction energy +24.3 ± 0.6 kcal/mol
* C#C/C(F)=C\C.CN, barrier 63.6 ± 0.6 kcal/mol, reaction energy +16.8 ± 0.6 kcal/mol  (loss of methylamine)
* C#C/C=C(\C)NC.F, barrier 63.6 ± 0.6 kcal/mol, reaction energy -0.8 ± 0.6 kcal/mol  (loss of hydrogen fluoride)
* C[C@@H]1[C@H](F)C=CN1C, barrier 83.2 ± 2.1 kcal/mol, reaction energy -33.8 ± 0.6 kcal/mol